Computed barriers and reaction energies (gas phase, electronic energies; relative to separate molecules; products apart, ions in contact; closed-shell steps only; machine-learned potential)

reactant: C1C[C@H]([C@H:2]([OH:1])[F:3])O1
product: C1CC([CH:2]=[O:1])O1.[FH:3]
bonds: broken O1–H4, C2–F3; formed F3–H4
barrier: 47 ± 1 kcal/mol
reaction energy: 15 ± 1 kcal/mol

reactant: O[C@H](F)[C@H:1]1[CH2:2][CH2:3][O:4]1
product: OC(F)[CH:1]=[O:4].[CH2:2]=[CH2:3]
bonds: broken C1–C2, C3–O4
barrier: 65 ± 1 kcal/mol
reaction energy: 12 ± 1 kcal/mol

reactant: CO[CH:1]1N=C(O)[O:2][CH2:3][O:4]1
product: CO/[CH:1]=N\C(O)=[O:2].[CH2:3]=[O:4]
bonds: broken C1–O4, O2–C3
barrier: 27 ± 1 kcal/mol
reaction energy: 14 ± 1 kcal/mol

reactant: COC1OCOC([OH:2])=[N:1]1
product: COC1OCOC(=[O:2])[NH:1]1
bonds: broken O2–H3; formed N1–H3
barrier: 36 ± 1 kcal/mol
reaction energy: -12 ± 1 kcal/mol

reactant: COC1N=[C:1]([OH:2])[O:3]CO1
product: COC(N=[C:1]=[O:2])OC[OH:3]
bonds: broken C1–O3, O2–H4; formed O3–H4
barrier: 53 ± 1 kcal/mol
reaction energy: 3 ± 1 kcal/mol

reactant: O[C:4]1=N[CH:3]([O:2][CH3:1])OCO1
product: O[CH:4]1N=[CH:3]OCO1.[CH2:1]=[O:2]
bonds: broken C1–H5, O2–C3; formed C4–H5
barrier: 59 ± 1 kcal/mol
reaction energy: 25 ± 1 kcal/mol

reactant: COC[CH:1]([OH:2])[O:3]CN
product: COC[CH:1]=[O:2].NC[OH:3]
bonds: broken C1–O3, O2–H4; formed O3–H4
barrier: 46 ± 1 kcal/mol
reaction energy: 16 ± 1 kcal/mol

reactant: COCC(O)[O:1][CH2:2][NH2:3]
product: COCC(O)[OH:1].[CH2:2]=[NH:3]
bonds: broken O1–C2, N3–H4; formed O1–H4
barrier: 56 ± 1 kcal/mol
reaction energy: 18 ± 1 kcal/mol

reactant: CO[CH2:1][CH:2](OCN)[OH:3]
product: CO/[CH:1]=[CH:2]/OCN.[OH2:3]
bonds: broken C1–H4, C2–O3; formed O3–H4
barrier: 70 ± 1 kcal/mol
reaction energy: 20 ± 1 kcal/mol

reactant: C[C@H]([NH:1]N(C)C)[C@@H:2]([PH2:3])[Br:4]
product: CC([NH2+:1]N(C)C)[CH:2]=[PH:3].[Br-:4]
bonds: broken C2–Br4, P3–H5; formed N1–H5
barrier: 51 ± 1 kcal/mol
reaction energy: 9 ± 1 kcal/mol

reactant: C[C@H](N[N:1](C)C)[C@@H:2]([PH2:3])[Br:4]
product: CC(N[NH+:1](C)C)[CH:2]=[PH:3].[Br-:4]
bonds: broken C2–Br4, P3–H5; formed N1–H5
barrier: 56 ± 1 kcal/mol
reaction energy: 7 ± 1 kcal/mol

reactant: C[C@H:1](N[N:2](C)C)[C@@H:3](P)[Br:4]
product: C/[C:1](N[NH+:2](C)C)=[CH:3]\P.[Br-:4]
bonds: broken C1–H5, C3–Br4; formed N2–H5
barrier: 59 ± 1 kcal/mol
reaction energy: 8 ± 1 kcal/mol

reactant: C[C@@H]([C@@H](P)Br)[NH:1][N:2](C)[CH3:3]
product: C[C@@H]([C@@H](P)Br)[NH2:1].C[N:2]=[CH2:3]
bonds: broken N1–N2, C3–H4; formed N1–H4
barrier: 73 ± 1 kcal/mol
reaction energy: -2 ± 1 kcal/mol

reactant: CN(C)[NH:2][C@@H:1](C)[C@@H:3](P)Br
product: CN(C)/[N:2]=[CH:1]\C.P[CH2:3]Br
bonds: broken C1–C3, N2–H4; formed C3–H4
barrier: 78 ± 1 kcal/mol
reaction energy: 18 ± 1 kcal/mol

reactant: CC(=[CH2:1])[CH:2](C)[O:3]N=[C:4]=O
product: C/C([CH2:1][C:4](=O)N=[O:3])=[CH:2]\C
bonds: broken C2–O3; formed C1–C4
barrier: 32 ± 1 kcal/mol
reaction energy: 8 ± 2 kcal/mol

reactant: C=C(C)[CH:1](C)[O:2][N:3]=C=[O:4]
product: C(#[N:3])[OH:4].C=C(C)[C:1](C)=[O:2]
bonds: broken C1–H5, O2–N3; formed O4–H5
barrier: 42 ± 1 kcal/mol
reaction energy: -25 ± 1 kcal/mol

reactant: C=C(C)[CH:1]([CH3:2])[O:3]N=[C:4]=O
product: C=C(C)[CH:1]=[CH2:2].O=[CH:4]N=[O:3]
bonds: broken C1–O3, C2–H5; formed C4–H5
barrier: 64 ± 1 kcal/mol
reaction energy: 36 ± 2 kcal/mol

reactant: CC1=C(F)[NH:1][CH2:2][CH2:3][CH:4]1C
product: C/C(C(F)=[NH:1])=[CH:4]\C.[CH2:2]=[CH2:3]
bonds: broken N1–C2, C3–C4
barrier: 55 ± 1 kcal/mol
reaction energy: 28 ± 1 kcal/mol

reactant: CC1=[C:1]([F:2])[NH:3]CCC1C
product: CC1=[C:1]=[N:3]CCC1C.[FH:2]
bonds: broken C1–F2, N3–H4; formed F2–H4
barrier: 75 ± 1 kcal/mol
reaction energy: 49 ± 1 kcal/mol

reactant: CC1CC[NH:3][C:2](F)=[C:1]1C
product: C[C@H]1CC[N:3]2[C@:1]1(C)[C@@H:2]2F
bonds: broken N3–H4; formed C1–N3, C2–H4
barrier: 78 ± 1 kcal/mol
reaction energy: 18 ± 1 kcal/mol

reactant: CC1[C:1](C)=C(F)[NH:2][CH2:3][CH2:4]1
product: C[C@H]([C@H:1](C)C(F)=[NH:2])[CH:4]=[CH2:3]
bonds: broken N2–C3, C4–H5; formed C1–H5
barrier: 81 ± 1 kcal/mol
reaction energy: 7 ± 1 kcal/mol

reactant: CC1=C(F)[NH:1]CC[CH:2]1[CH3:3]
product: CC1=[CH:2]CC[N:1]=C1F.[CH4:3]
bonds: broken N1–H4, C2–C3; formed C3–H4
barrier: 82 ± 1 kcal/mol
reaction energy: 10 ± 1 kcal/mol

reactant: CC1=C(F)[NH:1][CH2:2][CH2:3]C1C
product: C/C(=C(\F)[N:1]=[CH2:2])C(C)[CH3:3]
bonds: broken N1–H4, C2–C3; formed C3–H4
barrier: 104 ± 1 kcal/mol
reaction energy: 16 ± 1 kcal/mol

reactant: OC(C(Br)=[CH2:2])=[CH2:1].S[N:3]=[C:4]1CNC1
product: OC1=C(Br)[CH2:2][N:3](S)[C:4]2(CNC2)[CH2:1]1
bonds: formed C1–C4, C2–N3
barrier: 21 ± 1 kcal/mol
reaction energy: -35 ± 1 kcal/mol

reactant: C=C(O)[C:1](Br)=[CH2:2].S[N:3]=C1CN[CH2:4]1
product: C=C(O)[C:1](Br)([CH3:2])[N:3](S)C1=[CH:4]NC1
bonds: broken C4–H5; formed C1–N3, C2–H5
barrier: 33 ± 1 kcal/mol
reaction energy: -11 ± 1 kcal/mol

reactant: C=C(Br)[C:2](O)=[CH2:1].SN=C1C[NH:3][CH2:4]1
product: C=C(Br)[C:2](O)([CH3:1])[NH+:3]1C/C(=N\S)[CH-:4]1
bonds: broken C4–H5; formed C1–H5, C2–N3
barrier: 35 ± 1 kcal/mol
reaction energy: 8 ± 1 kcal/mol

reactant: C[C@@H](F)C1=N[C@H:1](C)[C@H:2]1O[SiH3]
product: CC(F)C(/N=[CH:1]/C)=[CH:2]\O[SiH3]
bonds: broken C1–C2
barrier: 29 ± 1 kcal/mol
reaction energy: -5 ± 1 kcal/mol

reactant: C[C@@H](F)[C:1]1=[N:2][C@H:3](C)[C@H:4]1O[SiH3]
product: C/[CH:3]=[CH:4]/O[SiH3].CC(F)[C:1]#[N:2]
bonds: broken C1–C4, N2–C3
barrier: 54 ± 2 kcal/mol
reaction energy: 3 ± 1 kcal/mol

reactant: C[C@H]1N=C([C@@H:2]([CH3:1])[F:3])[C@@H]1O[SiH3]
product: C[C@H]1N=C([CH:2]=[CH2:1])[C@@H]1O[SiH3].[FH:3]
bonds: broken C1–H4, C2–F3; formed F3–H4
barrier: 61 ± 1 kcal/mol
reaction energy: 12 ± 1 kcal/mol

reactant: C[C@H]1N=C([C@@H:1](C)[F:2])[C@@H]1O[SiH3:3]
product: C[C@H]1N=C([CH2:1]C)[C@@H]1O[SiH2:3][F:2]
bonds: broken C1–F2, Si3–H4; formed C1–H4, F2–Si3
barrier: 68 ± 1 kcal/mol
reaction energy: -57 ± 1 kcal/mol

reactant: C[C@@H]1[C@@H](O[SiH3])C([C@@H:1](C)F)=[N:2]1
product: C[C@@H]1[C@@H](O[SiH3])/C(=[C:1](/C)F)[NH:2]1
bonds: broken C1–H3; formed N2–H3
barrier: 82 ± 1 kcal/mol
reaction energy: 5 ± 1 kcal/mol

reactant: CCC#CC/C(=C/[CH3:1])[CH:2](C)[F:3]
product: CCC#CC/C(C=[CH2:1])=[CH:2]\C.[FH:3]
bonds: broken C1–H4, C2–F3; formed F3–H4
barrier: 58 ± 1 kcal/mol
reaction energy: 12 ± 1 kcal/mol

reactant: CC[C:4]#C[CH2:3]/[C:2](C(C)F)=[CH:1]/C
product: CC(F)[C:2]#[C:1]C.CC[CH:4]=C=[CH2:3]
bonds: broken C1–H5, C2–C3; formed C4–H5
barrier: 72 ± 1 kcal/mol
reaction energy: 38 ± 1 kcal/mol

reactant: CCC#CC/C(=C/[CH3:1])[CH:2](F)[CH3:3]
product: CCC#CC/C(C=[CH2:1])=[CH:2]\F.[CH4:3]
bonds: broken C1–H4, C2–C3; formed C3–H4
barrier: 83 ± 1 kcal/mol
reaction energy: 21 ± 1 kcal/mol

reactant: C[C@H](CS)C(C)(C)[C@H:2]([CH3:1])[OH:3]
product: CC(CS)C(C)(C)[CH:2]=[CH2:1].[OH2:3]
bonds: broken C1–H4, C2–O3; formed O3–H4
barrier: 68 ± 1 kcal/mol
reaction energy: 12 ± 1 kcal/mol

reactant: C[C@H](CS)[C:3](C)(C)[C@@H:2](O)[CH3:1]
product: CC(CS)[CH:3](C)C.O[CH:2]=[CH2:1]
bonds: broken C1–H4, C2–C3; formed C3–H4
barrier: 108 ± 1 kcal/mol
reaction energy: 20 ± 1 kcal/mol

reactant: NN[CH2:2]C(CS)[BH2:1]
product: N/[NH+]=[CH:2]/C(CS)[BH3-:1]
bonds: broken C2–H3; formed B1–H3
barrier: 12 ± 1 kcal/mol
reaction energy: 8 ± 1 kcal/mol

reactant: NNCC([BH2:1])[CH2:2]S
product: NNCC([BH3-:1])[CH:2]=[SH+]
bonds: broken C2–H3; formed B1–H3
barrier: 23 ± 1 kcal/mol
reaction energy: 21 ± 1 kcal/mol

reactant: B[CH:1](CS)[CH2:2][NH:3]N
product: B[C:1](CS)=[CH2:2].N[NH2:3]
bonds: broken C1–H4, C2–N3; formed N3–H4
barrier: 68 ± 2 kcal/mol
reaction energy: 13 ± 1 kcal/mol

reactant: CCCC(C(OC)=[CH2:1])=[O:2]
product: CCCC1=C(OC)[CH2:1][O:2]1
bonds: formed C1–O2
barrier: 64 ± 1 kcal/mol
reaction energy: 33 ± 1 kcal/mol

reactant: C=C(OC)C(=[O:1])[CH2:2]CC
product: C=C(OC)/C([OH:1])=[CH:2]/CC
bonds: broken C2–H3; formed O1–H3
barrier: 76 ± 1 kcal/mol
reaction energy: 13 ± 1 kcal/mol

reactant: C=[C:1](C(CCC)=[O:4])[O:2][CH3:3]
product: C=[C:1]=C(CCC)[OH:4].[O:2]=[CH2:3]
bonds: broken C1–O2, C3–H5; formed O4–H5
barrier: 78 ± 1 kcal/mol
reaction energy: 41 ± 1 kcal/mol